Calculated reaction energies (electronic energies, gas phase; reactants and products apart; closed-shell steps only; machine-learned potential, ±0.03 eV)

product, reaction energy (eV)

Reactions of CC/C(C)=[NH+]/[B-](F)(F)F
CCC(C)(F)NB(F)F	0.81
CC/C(C)=N/B(F)F.F	1.84
CC1([NH2+][B-](F)(F)F)CC1	0.68


Reactions of CNP1NC1OC
CN[P-]/[NH+]=C\OC	0.70
CNP(C=N)OC	-0.86


Reactions of CC/C=C(\N)C#CCCC
C=C.C=C=C/C(N)=C/CC	1.12
C.C=CC(=N)C#CCCC	0.79
C/C=C\C(N)=C=CCCC	0.17


Reactions of O=C=C(OSOCO)C(=O)Cl
O=C1OC(Cl)=C1OSOCO	0.99
O=C(Cl)C(=O)C(=O)SOCO	-0.91
C=O.O=C=C(OSO)C(=O)Cl	0.75
O=C(Cl)C1OSOCOC1=O	-0.89


Reactions of BC(=C)N.CNC(C)P
[BH2-]=C(C)[NH2+]PC(C)NC	0.05


Reactions of C/C=C(\OC(C)F)N(C)S
CC[C@]1(O[C@H](C)F)SN1C	-0.01
C[C@@H](C(=O)N(C)S)[C@H](C)F	-1.12